Partners for c1csc(C2CO2)c1: lowest computed barriers found (gas phase, no zero-point energy; relative to separate molecules; products in contact; closed-shell steps only)

barrier and reaction energy in kJ/mol
hydrogen bromide → OC/C=C1/SC=CC1Br   28 ± 3   -60 ± 3
phosphaethene → C1=C[C@@]2([C@H]3CO3)PC[C@@H]1S2   61 ± 3   -77 ± 3
hydroxyborane → OBOCCc1cccs1   114 ± 3   -320 ± 3
borane → [BH2-]1C2C=CC(C3CO3)[S+]12   128 ± 3   -102 ± 3
silane → [SiH3]OCCc1cccs1   175 ± 3   -268 ± 3
hydroxylamine → C1=CC(C2CO2)=[S+]C1.N[O-]   179 ± 9   164 ± 9